Calculated reactions, lowest barriers found (gas phase, no zero-point energy; relative to separate molecules; products apart, ions in contact; closed-shell steps only; machine-learned potential, ±0.6 kcal/mol)

From N=C1CNC1N.O=C1CPCN1

| product | barrier (kcal/mol) | reaction energy (kcal/mol) | kind |
|---|---|---|---|
| NC1=C(NC2(O)CPCN2)CN1 | 46.8 | +7.3 | addition |

From NC(S)N1CCCP1

| product | barrier (kcal/mol) | reaction energy (kcal/mol) | kind |
|---|---|---|---|
| N=CN1CCCP1.S | 26.2 | +7.7 | loss of hydrogen sulfide |
| NC([S-])[NH+]1CCCP1 | 31.6 | +14.8 | [1,3] hydrogen shift |
| [NH3+]C([S-])N1CCCP1 | 32.1 | +18.4 | [1,3] hydrogen shift |
| N.S=CN1CCCP1 | 33.6 | -2.0 | loss of ammonia |
| N/C=N\CCCPS | 40.0 | -2.4 |  |
| N=C[NH+]1CCCP1.[SH-] | 57.5 | +43.9 |  |

From CC1NBCC=C1N

| product | barrier (kcal/mol) | reaction energy (kcal/mol) | kind |
|---|---|---|---|
| CC1NBCCC1=N | 67.0 | -1.8 | [1,3] hydrogen shift |
| B=N.C=C/C(N)=C\C | 72.0 | +47.8 | retro-[4+2] cycloaddition |
| C.NC1=CNBC=C1 | 73.4 | +5.1 | loss of methane |
| N[C@]12CCBN[C@H]1C2 | 80.1 | +16.3 |  |
| C[C@H]1N2BCC[C@@]12N | 80.8 | +35.6 |  |
| CC/C(N)=C\CB=N | 92.9 | +18.2 |  |